Easiest computed reactions found for CCCN, by partner (gas phase, electronic energies; reactants and products apart; closed-shell steps only; ±2 kJ/mol)

- dimethylborane → CCC(N)B(C)C.[H][H] (barrier 126 kJ/mol, reaction energy +20 kJ/mol)
- trimethylphosphine → C.CC(CN)P(C)C (barrier 454 kJ/mol, reaction energy -6 kJ/mol)
- water → CCCO.N (barrier 357 kJ/mol, reaction energy +11 kJ/mol)
- cyclopentadiene → CCCNC1C=CCC1 (barrier 169 kJ/mol, reaction energy -59 kJ/mol)
- methyl vinyl ether → CCCNC(C)OC (barrier 214 kJ/mol, reaction energy -85 kJ/mol)
- borane → CCC1[BH2-][NH2+]1.[H][H] (barrier 77 kJ/mol, reaction energy -43 kJ/mol)
- N,N-dimethylvinylamine → CC[C@@H](N)[C@@H](C)N(C)C (barrier 343 kJ/mol, reaction energy -85 kJ/mol)
- nitrone → CCCNCN(C)O (barrier 93 kJ/mol, reaction energy -75 kJ/mol)